Isomers by computed energy, kcal/mol (gas phase, electronic energies; best shapes found; machine-learned potential, ±0.6 kcal/mol)

| isomer | energy |
|---|---|
| COC(=N)C(O)C=O | 0 |
| CC1(O)CONC1=O | 18 |
| COC1=C(O)CON1 | 58 |

---

| isomer | energy |
|---|---|
| C[C@]1(N)CC[C@@H]2[C@@H](O)[C@@H]21 | 0 |
| C=CC(C)(N)CCC=O | 0 |
| C=CC(O)C/C=C(\C)N | 7 |
| C=CC(C)(N)C/C=C/O | 9 |
| C=C[C@](C)(N)[C@@H]1C[C@H]1O | 19 |
| C[C@@H]1N[C@]1(C)[C@@H]1C[C@H]1O | 25 |

---

| isomer | energy |
|---|---|
| C=C1[SiH2]NCN1C | 0 |
| C=N[SiH2]/C(C)=N/C | 14 |
| C=N[Si@H]1[C@@H](C)N1C | 16 |
| C=N/[SiH]=C(\C)NC | 32 |

---

| isomer | energy |
|---|---|
| C/C=C1\CCC1(O)C(=O)F | 0 |
| C/C=C1\CC[C@]12O[C@@]2(O)F | 27 |
| C=C[C@]12CC[C@@]1(O)[C@@]2(O)F | 32 |

---

| isomer | energy |
|---|---|
| CB1CC(C)=C[C@H](C)[C@H]1C=O | 0 |
| CB1C[C@]2(C)C=C(C)[C@H]1[C@H]2O | 2 |
| CB1C=C(C)[C@@H]2[C@H](C)[C@H]1[C@@H]2O | 11 |
| C=C/C=C(/C)CB(C)/C=C/O | 19 |
| C/B=C/C(C)=C\C(C)CC=O | 46 |

---

| isomer | energy |
|---|---|
| C[C@H]1C[C@@H]2CC[C@H]1O2 | 0 |
| C[C@H]1C=CCC[C@H]1O | 3 |
| C/C=C/CCCC=O | 15 |
| CC/C=C\C(C)C=O | 16 |
| CC/C=C\CCC=O | 16 |